Calculated reactions, lowest barriers found (gas phase, electronic energies; reactants and products apart; closed-shell steps only)

From CN(C#N)C#N.CNSS

| product | barrier (kcal/mol) | reaction energy (kcal/mol) | kind |
|---|---|---|---|
| CNSSC(=N)N(C)C#N | 37.5 ± 0.7 | -29.2 ± 0.7 | addition |

From C#CSC(C)(Br)NOC

| product | barrier (kcal/mol) | reaction energy (kcal/mol) | kind |
|---|---|---|---|
| C=C=S.CO/N=C(/C)Br | 26.8 ± 0.6 | -5.7 ± 0.6 |  |
| C#CS.CO/N=C(/C)Br | 44.4 ± 0.7 | 10.0 ± 0.6 |  |
| C=C(Br)NOC.C=C=S | 45.8 ± 0.7 | 11.1 ± 0.6 |  |

From C/C=C(\CCO)OCN

| product | barrier (kcal/mol) | reaction energy (kcal/mol) | kind |
|---|---|---|---|
| C=N.CCC(=O)CCO | 40.2 ± 0.6 | 5.2 ± 0.6 |  |
| C/C=C(\C)OCN.C=O | 96.2 ± 0.7 | 22.6 ± 0.6 | loss of formaldehyde |

From C#C/C(C)=C(\C)BNC

| product | barrier (kcal/mol) | reaction energy (kcal/mol) | kind |
|---|---|---|---|
| C=C=C(C)C(=C)BNC | 48.6 ± 0.6 | -0.4 ± 0.6 | [1,5] hydrogen shift |
| C=C=C(C)C1(C)BN1C | 85.0 ± 0.8 | 31.3 ± 0.6 |  |
| C#C.C=C=C(C)BNC | 113.4 ± 0.6 | 40.1 ± 0.6 | loss of acetylene |

From CO[C@@H]1C[C@H](OC)O1

| product | barrier (kcal/mol) | reaction energy (kcal/mol) | kind |
|---|---|---|---|
| C=COC.COC=O | 46.6 ± 0.3 | -2.6 ± 0.3 | retro-[2+2] cycloaddition |
| CO.COC1C=CO1 | 72.3 ± 0.3 | 32.9 ± 0.3 | loss of methanol |

From CC(=N)[C@](N)(F)[C@H]1N[C@@H]1C

| product | barrier (kcal/mol) | reaction energy (kcal/mol) | kind |
|---|---|---|---|
| C/C=N/CC(N)(F)C(C)=N | 70.4 ± 0.7 | -11.6 ± 0.7 |  |